Isomers by computed energy, kJ/mol (gas phase, electronic energies; best shapes found; ±1.7 kJ/mol)

isomer,energy
CC#CC1(C)C=CCCC1,0
C=CCC/C=C(\C)C#CC,81
C=CCC(C)(C#CC)C=C,99